Loss of ethanol, calculated barrier and reaction energy (gas phase, electronic energies; products apart; closed-shell steps only; ±3 kJ/mol)

barrier, reaction energy in kJ/mol
CC/C=C/N(CC)OCC | CCC=C=NCC.CCO | 294 | -42
CC(C)(C)CC(C=O)CCO | CC(C)(C)CC=C=O.CCO | 359 | +90
CCOC1CCN(O)C1=O | CCO.O=C1C=CCN1O | 295 | +64
CCO/C(S)=C(/C)CC | CCC(C)=C=S.CCO | 158 | +77